Computed reactions, easiest found (electronic energies, gas phase; relative to separate molecules; products apart, ions in contact; closed-shell steps only; machine-learned potential)

reactant: C[C@@H]1CN[C@@H]([SiH3])C1=C=N
product: C[C@@H]1CN[C@H]2[SiH2][C@@]12C=N
barrier: 48.3 ± 0.7 kcal/mol
reaction energy: 1.3 ± 0.6 kcal/mol

reactant: C[C@@H]1CN[C@@H]([SiH3])C1=C=N
product: [SiH3][C@@H]1NC[C@H]2C[NH2+][C-]=C21
barrier: 66.2 ± 2.1 kcal/mol
reaction energy: 42.5 ± 0.6 kcal/mol

reactant: C[C@@H]1CN[C@@H]([SiH3])C1=C=N
product: C=NC([SiH3])/C(C=N)=C\C
barrier: 75.6 ± 2.1 kcal/mol
reaction energy: 5.1 ± 0.6 kcal/mol

reactant: C[C@@H]1CN[C@@H]([SiH3])C1=C=N
product: C.N#CC1=CCNC1[SiH3]
barrier: 82.9 ± 0.6 kcal/mol
reaction energy: -6.3 ± 0.6 kcal/mol

reactant: CC/C(N)=C\CCBr
product: CCC(=N)CCCBr
barrier: 63.0 ± 0.6 kcal/mol
reaction energy: -4.8 ± 0.6 kcal/mol

reactant: CC/C(N)=C\CCBr
product: CC.N=C=CCCBr
barrier: 108.1 ± 0.6 kcal/mol
reaction energy: 29.2 ± 0.6 kcal/mol

reactant: C[C@@]1(CN)C[C@@H](N)C1=N
product: C[C@@]1(CN)C[C@]1(N)C=N
barrier: 49.4 ± 0.6 kcal/mol
reaction energy: 5.5 ± 0.6 kcal/mol

reactant: C[C@@]1(CN)C[C@@H](N)C1=N
product: C=N.CC1=C(N)C(N)C1
barrier: 53.8 ± 0.6 kcal/mol
reaction energy: 26.9 ± 0.6 kcal/mol

reactant: C[C@@]1(CN)C[C@@H](N)C1=N
product: CC1(CN)C=CC1=N.N
barrier: 70.6 ± 0.6 kcal/mol
reaction energy: 18.8 ± 0.6 kcal/mol

reactant: C[C@@]1(CN)C[C@@H](N)C1=N
product: C[C@@H](CN)C[C@@H](N)C#N
barrier: 82.4 ± 0.7 kcal/mol
reaction energy: -17.6 ± 0.6 kcal/mol

reactant: C[C@@]1(CN)C[C@@H](N)C1=N
product: CC(C#N)(CN)CCN
barrier: 84.6 ± 0.7 kcal/mol
reaction energy: -17.6 ± 0.6 kcal/mol

reactant: C[C@@]1(CN)C[C@@H](N)C1=N
product: CC(C)(CN)C(=N)C=N
barrier: 89.3 ± 0.6 kcal/mol
reaction energy: -5.7 ± 0.6 kcal/mol

reactant: C[C@@H]1C(=O)[C@@H](F)N[C@@H]1C
product: C[C@@H]1C(=O)C=N[C@@H]1C.F
barrier: 43.8 ± 0.6 kcal/mol
reaction energy: 8.9 ± 0.6 kcal/mol

reactant: C[C@@H]1C(=O)[C@@H](F)N[C@@H]1C
product: CC1=[NH+]C=C([O-])C1C.F
barrier: 47.8 ± 0.7 kcal/mol
reaction energy: 28.2 ± 0.6 kcal/mol

reactant: C[C@@H]1C(=O)[C@@H](F)N[C@@H]1C
product: C/C=C(\O)C(F)/N=C/C
barrier: 63.0 ± 0.6 kcal/mol
reaction energy: 19.7 ± 0.6 kcal/mol

reactant: C[C@@H]1C(=O)[C@@H](F)N[C@@H]1C
product: C=CNC(F)/C(O)=C/C
barrier: 69.3 ± 0.6 kcal/mol
reaction energy: 23.9 ± 0.7 kcal/mol

reactant: C[C@@H]1C(=O)[C@@H](F)N[C@@H]1C
product: C/C=C(/C)NC(F)C=O
barrier: 71.0 ± 0.6 kcal/mol
reaction energy: 19.0 ± 0.6 kcal/mol

reactant: C[C@@H]1C(=O)[C@@H](F)N[C@@H]1C
product: C[C@@H]1C(O)=C(F)N[C@@H]1C
barrier: 90.6 ± 0.6 kcal/mol
reaction energy: 17.6 ± 0.6 kcal/mol

reactant: C[C@@H]1C(=O)[C@@H]2C=C[Si@H]1NC2
product: C=N[Si@@H]1CC=CC(=O)[C@H]1C
barrier: 59.4 ± 0.7 kcal/mol
reaction energy: 7.8 ± 0.7 kcal/mol

reactant: C[C@@H]1C(=O)[C@@H]2C=C[Si@H]1NC2
product: C[C@H](C=O)[Si@H]1C=CC=CN1
barrier: 65.0 ± 0.7 kcal/mol
reaction energy: -0.7 ± 0.7 kcal/mol

reactant: C[C@@H]1C(=O)[C@@H]2C=C[Si@H]1NC2
product: O=C1[C@H]2CN[Si@@H]3C[C@H]2C[C@H]13
barrier: 102.4 ± 0.7 kcal/mol
reaction energy: -9.1 ± 0.7 kcal/mol

reactant: C=C1OC1=C
product: C=C1CC1=O
barrier: 32.3 ± 2.0 kcal/mol
reaction energy: -5.9 ± 0.2 kcal/mol

reactant: C=C1OC1=C
product: C#CC(=C)O
barrier: 56.7 ± 0.2 kcal/mol
reaction energy: -15.6 ± 0.2 kcal/mol

reactant: C#CP1CCC1.NC1=C(F)[SiH2]1
product: C=C([SiH]1C(N)=C1F)P1CCC1
barrier: 27.1 ± 0.8 kcal/mol
reaction energy: -43.3 ± 0.8 kcal/mol

reactant: C#CP1CCC1.NC1=C(F)[SiH2]1
product: NC1=[SiH]CC(P2CCC2)=C1F
barrier: 36.7 ± 0.8 kcal/mol
reaction energy: -61.3 ± 0.8 kcal/mol

reactant: C#CP1CCC1.NC1=C(F)[SiH2]1
product: C=C(P1CCC1)C1(F)[SiH2]C1=N
barrier: 42.7 ± 0.8 kcal/mol
reaction energy: -22.4 ± 0.8 kcal/mol

reactant: C/C=C(\Br)C(CC)CC
product: C=C.CC/C=C(\Br)CC
barrier: 59.6 ± 0.6 kcal/mol
reaction energy: 27.9 ± 0.6 kcal/mol

reactant: C/C=C(\Br)C(CC)CC
product: Br.CC=C=C(CC)CC
barrier: 61.9 ± 0.6 kcal/mol
reaction energy: 31.8 ± 0.7 kcal/mol

reactant: C/C=C(\Br)C(CC)CC
product: CC[C@@H]1CC[C@@H](C)[C@@H]1Br
barrier: 109.3 ± 0.6 kcal/mol
reaction energy: -13.9 ± 0.6 kcal/mol

reactant: C/C=C(\Br)C(CC)CC
product: C/C=C/CC.C/C=C\Br
barrier: 110.9 ± 0.6 kcal/mol
reaction energy: 27.2 ± 0.6 kcal/mol

reactant: C=C1O[C@@H]2C[C@H]12.COC(N)C#N
product: C=C(O)[C@H]1C[C@H]1N[C@H](C#N)OC
barrier: 51.0 ± 0.8 kcal/mol
reaction energy: -37.6 ± 0.8 kcal/mol

reactant: C=C1O[C@@H]2C[C@H]12.COC(N)C#N
product: CO[C@@H](C#N)NC[C@H]1O[C@@H]2C[C@H]12
barrier: 76.0 ± 0.8 kcal/mol
reaction energy: -16.4 ± 0.8 kcal/mol

reactant: C=CC1C(=C=C=C(C)C)P1C
product: C=PC(=C=C=C(C)C)/C=C\C
barrier: 29.0 ± 0.8 kcal/mol
reaction energy: -6.7 ± 0.8 kcal/mol

reactant: C=CC1C(=C=C=C(C)C)P1C
product: CC(C)=C1C#CP(C)C=CC1
barrier: 30.2 ± 0.8 kcal/mol
reaction energy: -18.4 ± 0.8 kcal/mol

reactant: C=CC1C(=C=C=C(C)C)P1C
product: C=PC(=C=C=C(C)C)/C=C/C
barrier: 46.4 ± 0.8 kcal/mol
reaction energy: -7.8 ± 0.8 kcal/mol

reactant: C=CC1C(=C=C=C(C)C)P1C
product: C=CC1C(C)=C(C#CC)P1C
barrier: 97.3 ± 0.8 kcal/mol
reaction energy: -21.6 ± 0.8 kcal/mol

reactant: BNC(Cl)N=C=N
product: BN/C=N/C#[NH+].[Cl-]
barrier: 31.5 ± 0.5 kcal/mol
reaction energy: 27.8 ± 0.5 kcal/mol

reactant: BNC(Cl)N=C=N
product: N=CN1BNC1Cl
barrier: 50.9 ± 0.5 kcal/mol
reaction energy: -17.6 ± 0.5 kcal/mol

reactant: BNC(Cl)N=C=N
product: ClC1N=CNBN1
barrier: 54.6 ± 0.6 kcal/mol
reaction energy: -50.3 ± 0.5 kcal/mol

reactant: BNC(Cl)N=C=N
product: B=N.N=C/N=C/Cl
barrier: 57.4 ± 0.5 kcal/mol
reaction energy: 25.6 ± 0.5 kcal/mol

reactant: BNC(Cl)N=C=N
product: B/N=C\Cl.N=C=N
barrier: 63.1 ± 0.5 kcal/mol
reaction energy: 22.4 ± 0.5 kcal/mol

reactant: NC1=CCON=C1
product: C=C/C(N)=C\N=O
barrier: 27.9 ± 0.5 kcal/mol
reaction energy: 13.2 ± 0.5 kcal/mol

reactant: NC1=CCON=C1
product: NC1=CNOC=C1
barrier: 49.9 ± 0.5 kcal/mol
reaction energy: 9.3 ± 0.5 kcal/mol

reactant: NC1=CCON=C1
product: NC1=CN2OC2C1
barrier: 68.1 ± 0.5 kcal/mol
reaction energy: 10.0 ± 0.5 kcal/mol

reactant: NC1=CCON=C1
product: NC1=CCON[C]1
barrier: 74.3 ± 0.5 kcal/mol
reaction energy: 32.3 ± 0.5 kcal/mol

reactant: NC1=CCON=C1
product: N=C1OCC=C1N
barrier: 91.1 ± 0.6 kcal/mol
reaction energy: -45.5 ± 0.5 kcal/mol